[1,2] shift of a group: 12 computed examples (gas phase, electronic energies; closed-shell steps only; from a machine-learned potential)

barrier, reaction energy in kJ/mol
CP1CNCOC1 | C=P1(C)COCN1 | 332 ± 2 | 55 ± 2
[BH3-][N+]#CCc1ccc([N+](=O)[O-])cc1 | [BH3-][N+]#CCc1ccc(ON=O)cc1 | 268 ± 4 | 1 ± 4
FC12CON(CO1)S2 | FC12COS1=NCO2 | 111 ± 9 | -57 ± 3
CB1NOC1N=N | C[B-]1(C=[N+]=N)NO1 | 138 ± 3 | 68 ± 9
C=C[C@H]1P[C@H]([SiH2]C)S1 | C=CC=[PH]1SC1[SiH2]C | 178 ± 9 | 83 ± 2
C[C@]1(N)C2=CO[C@@H]1O2 | C[C@@]1(N)[C@H]2O[C][C@@H]1O2 | 3 ± 2 | -93 ± 2
C[C@H]1C2=NC[C@@H]1[C@@H](O)C2=O | C[C@H]1[C]N2C[C@@H]1[C@@H](O)C2=O | 102 ± 9 | 83 ± 9
C#C[C@H](C)[C@@](N)(F)N=O | C#CC(C)/[N+]([O-])=C(\N)F | 184 ± 3 | 27 ± 3
C=CC(O)(ON)C(C)=O | C=CC(O)([NH2+][O-])C(C)=O | 376 ± 9 | 52 ± 3
COB1C(N)=C(C)OC1(O)F | CO[B-]1(O)C(F)=[O+]C(C)=C1N | 103 ± 3 | 57 ± 3
CCPC(O)(Cl)Br | CC[PH](Br)=C(O)Cl | 152 ± 2 | 53 ± 2
CP1CNCOC1 | C=P1(C)CNCO1 | 269 ± 2 | 1 ± 2